Reactions found by calculation (gas phase, no zero-point energy; products apart)

C[CH:1]1N[C:2]1(F)F>>C/[CH:1]=[NH+]\[C-:2](F)F
broken C1–C2
barrier 229 ± 9 kJ/mol, ΔE = 142 ± 2 kJ/mol

C[CH:1]1[NH:2][C:3]1(F)[F:4]>>C[CH:1]([C:3](F)=[NH:2])[F:4]
broken C1–N2, C3–F4; formed C1–F4
barrier 249 ± 2 kJ/mol, ΔE = -78 ± 2 kJ/mol

FC1(F)[CH:2]([CH3:1])[NH:3]1>>FC(F)([CH:2]=[CH2:1])[NH2:3]
broken C1–H4, C2–N3; formed N3–H4
barrier 252 ± 2 kJ/mol, ΔE = -77 ± 2 kJ/mol

CC1[NH:1][C:2]1(F)[F:3]>>CC1[N:1]=[C:2]1F.[FH:3]
broken N1–H4, C2–F3; formed F3–H4
barrier 270 ± 2 kJ/mol, ΔE = 113 ± 2 kJ/mol

F[C:4]1(F)[CH:2]([CH3:1])[NH:3]1>>F[C:4](F)=[NH:3].[CH2:1]=[CH2:2]
broken C1–H5, C2–N3, C2–C4; formed C2–H5
barrier 312 ± 2 kJ/mol, ΔE = 29 ± 2 kJ/mol

C[CH:1]1[NH:2][C:3]1(F)[F:4]>>C/[CH:1]=[C:3](\F)[NH:2][F:4]
broken C1–N2, C3–F4; formed N2–F4
barrier 313 ± 9 kJ/mol, ΔE = 165 ± 2 kJ/mol